Calculated reaction energies (electronic energies, gas phase; relative to the pair in contact; closed-shell steps only; ±0.03 eV)

Reactant: C=[N+]([O-])[O-].OCCC1=CCC1
Product: [O-][N+]1([O-])CC=C(CCO)CC1
Reaction energy: -0.05 eV